Loss of ketene, calculated reaction energy and barrier (gas phase, no zero-point energy; products apart, ions in contact; closed-shell steps only)

reaction energy, barrier in eV
C#COC(C)(C=S)OCN → C=C=O.CC(=C=S)OCN: -0.41 ± 0.03, 1.47 ± 0.03
C=C(O)C(C)(N)CF → C=C=O.CC(N)CF: 0.86 ± 0.02, 4.14 ± 0.03
CC[N+](C)(C)COC(C)=O → C=C=O.CC[N+](C)(C)CO: 1.29 ± 0.03, 2.32 ± 0.03
CC(=O)[n+]1ccccc1Br → BrC1=[N+]=CCC=C1.C=C=O: 2.66 ± 0.03, 2.78 ± 0.03
C=C(C)C(CC)C(=C)O → C=C=O.CCC=C(C)C: 0.72 ± 0.02, 1.82 ± 0.02
CC(=O)SC(F)Cl → C=C=O.FC(S)Cl: 1.42 ± 0.02, 2.47 ± 0.02
CC(=O)[n+]1ccccc1Br → BrC1C=CC=[N+]=C1.C=C=O: 3.14 ± 0.03, 3.67 ± 0.03
C=C(O)C1C=CCC1 → C1=CCCC1.C=C=O: 0.77 ± 0.01, 2.07 ± 0.01
COC#CC(N)CC=O → C=C=O.COC=C=CN: 0.45 ± 0.03, 2.61 ± 0.03